Computed reactions, easiest found (electronic energies, gas phase; relative to separate molecules; products apart, ions in contact; closed-shell steps only)

reaction, barrier, reaction energy (kcal/mol)
[SiH3][C@@H]1CC(Br)=NO[C@@H]1Cl>>[SiH3]O/N=C(/Br)C/C=C/Cl,57.1 ± 0.6,-8.5 ± 0.6
[SiH3][C@@H]1CC(Br)=NO[C@@H]1Cl>>O[C@H](Cl)[C@H]1CC(Br)=N[SiH2]1,60.1 ± 2.1,-57.9 ± 0.6
[SiH3][C@@H]1CC(Br)=NO[C@@H]1Cl>>C=C(Br)N=O.[SiH3]/C=C\Cl,63.6 ± 0.6,48.7 ± 0.6
[SiH3][C@@H]1CC(Br)=NO[C@@H]1Cl>>O/N=C(/Br)C/C([SiH3])=C\Cl,78.0 ± 0.6,8.5 ± 0.6
[SiH3][C@@H]1CC(Br)=NO[C@@H]1Cl>>O=NC(Br)C/C([SiH3])=C\Cl,84.3 ± 0.7,25.0 ± 0.6
O=C(OC(F)=S)C1=C(Br)CO1>>C=C(Br)C(=O)C(=O)OC(F)=S,29.3 ± 0.8,-22.4 ± 0.8
O=C(OC(F)=S)C1=C(Br)CO1>>O=C=C1OCC1(Br)SC(=O)F,31.1 ± 0.8,0.5 ± 0.8
O=C(OC(F)=S)C1=C(Br)CO1>>O=C(F)/[S+]=C1/OCC(Br)=C1[O-],44.9 ± 0.8,-9.8 ± 0.8
O=C(OC(F)=S)C1=C(Br)CO1>>C=O.O=C(C#CBr)OC(F)=S,64.9 ± 0.8,30.0 ± 0.8
FC1=NSPCO1>>C=[PH]1OC(F)=NS1,37.1 ± 0.5,6.4 ± 0.5
FC1=NSPCO1>>C=PSNC(=O)F,47.2 ± 0.6,-11.3 ± 0.5
C=C(O)/C(C)=C/CCO>>CC1=C(O)CC1CCO,43.9 ± 0.4,7.2 ± 0.4
C=C(O)/C(C)=C/CCO>>C=CC(C)C(=C)O.C=O,48.2 ± 0.4,23.2 ± 0.4
C=C(O)/C(C)=C/CCO>>CC1(CCCO)CC1=O,54.0 ± 0.4,15.4 ± 0.4
C=C(O)/C(C)=C/CCO>>C=C/C=C(\C)C(=C)O.O,66.7 ± 0.4,6.8 ± 0.4
C=C(O)/C(C)=C/CCO>>C=C(O)C1(C)CCCO1,73.9 ± 0.4,-11.6 ± 0.4
C=C(O)/C(C)=C/CCO>>C=C(O)/C(C)=C/C.C=O,92.8 ± 0.4,17.8 ± 0.4
C=Cc1nosc1=O.CO[SiH](C)S>>CO[SiH](C)SC/C=C1\NOSC1=O,28.8 ± 0.9,3.7 ± 0.9
C=Cc1nosc1=O.CO[SiH](C)S>>C=CC1=NOS[C@@]1(O)S[Si@@H](C)OC,34.7 ± 0.9,7.2 ± 0.9
C=Cc1nosc1=O.CO[SiH](C)S>>C=CC1=NOS[C@@H]1O[Si@](C)(S)OC,35.0 ± 0.9,-36.4 ± 0.9
C=Cc1nosc1=O.CO[SiH](C)S>>CO[Si](C)(S)C/C=C1\NOSC1=O,37.6 ± 0.9,-14.3 ± 0.9
C=Cc1nosc1=O.CO[SiH](C)S>>CO[Si@@H](C)S[C@@H](C)c1nosc1=O,47.9 ± 2.2,-19.6 ± 0.9
C=Cc1nosc1=O.CO[SiH](C)S>>C=C/C(=N/OS)C(=O)S[SiH](C)OC,48.1 ± 0.9,10.1 ± 0.9
C=Cc1nosc1=O.CO[SiH](C)S>>CO[SiH](C)SCCc1nosc1=O,51.5 ± 0.9,-19.8 ± 0.9
CC(=O)CCS(=O)(=O)Cl.[CH2-][S+](C)C>>CC(=O)CCS(=O)(=O)C[S+](C)C.[Cl-],12.5 ± 0.9,-38.8 ± 0.9
CC(=O)CCS(=O)(=O)Cl.[CH2-][S+](C)C>>Cl.[CH2-][S+](C)CS(=O)(=O)CCC(C)=O,81.8 ± 0.9,-1.7 ± 0.9
CC(=O)CCS(=O)(=O)Cl.[CH2-][S+](C)C>>[CH2-][S+](C)CO[SH](=O)(Cl)CCC(C)=O,110.0 ± 0.9,54.6 ± 0.9